Isomers by computed energy, kcal/mol (gas phase, electronic energies; best shapes found; from a machine-learned potential)

COC(=N)C[N+](=O)[O-]  0.0
COC(=N)CON=O  1.1 ± 0.6
COC(=N)/C=[N+](\[O-])O  7.8 ± 0.6
COC(=N)/C=[N+](/[O-])O  11.4 ± 0.6
C=[N+]([O-])OC(=N)OC  20.2 ± 0.6
C=C(NON=O)OC  44.5 ± 0.6

---

C=CCC(=N)OCS(C)=O  0.0
C=CCC1(N)OC[S+]([CH2-])O1  16.3 ± 0.7
C=CCC(=N)OC[S+]([CH2-])O  28.9 ± 0.7

---

NC(=O)C(O)S  0.0
N=C(O)C(O)S  15.5 ± 0.4
N/C(O)=C(\O)S  21.3 ± 0.4

---

C/C(S)=C/C(=O)S  0.0
C/C(S)=C/C(O)=S  2.5 ± 0.5
CC(=S)CC(=O)S  3.9 ± 0.5
CC(=S)/C=C(\O)S  4.5 ± 0.5
CC(S)=C=C(O)S  37.8 ± 0.5

---

COCC(=O)OC  0.0
COC(C=O)OC  20.2 ± 0.3
CO[C@H]1O[C@@H]1OC  34.4 ± 0.3
CO[C]C(O)OC  66.6 ± 0.3

---

COC(CCl)C(C)=O  0.0
C=C(OC)C(C)(O)Cl  3.9 ± 0.6
CO/C(CCl)=C(\C)O  10.3 ± 0.6